Calculated reactions, lowest barriers found (gas phase, no zero-point energy; products apart; closed-shell steps only; from a machine-learned potential)

Start: CC#CC(N)ON

| product | barrier (kJ/mol) | reaction energy (kJ/mol) | kind |
|---|---|---|---|
| CC=C=CN.N=O | 193 ± 2 | 123 ± 9 |  |
| C=C=[C-]C([NH3+])ON | 261 ± 2 | 232 ± 2 | [1,5] hydrogen shift |
| C=C=C=CN.NO | 285 ± 2 | 108 ± 2 |  |
| C=C[C-]1[NH2+]C1ON | 356 ± 9 | 195 ± 2 |  |


Start: CO[C@]1(OC#N)N[C@H]1[SiH3]

| product | barrier (kJ/mol) | reaction energy (kJ/mol) | kind |
|---|---|---|---|
| COC1=NC1[SiH3].N=C=O | 68 ± 3 | -17 ± 3 | loss of isocyanic acid |
| COC1=NC1[SiH3].N#CO | 101 ± 3 | 87 ± 3 |  |
| COC(=N)C([SiH3])N=C=O | 142 ± 3 | -208 ± 3 |  |
| COC(=O)C([SiH3])NC#N | 196 ± 3 | -200 ± 3 |  |
| CO.N#COC1=NC1[SiH3] | 282 ± 3 | 148 ± 3 | loss of methanol |


Start: CC=C=NC(CO)C(N)=S

| product | barrier (kJ/mol) | reaction energy (kJ/mol) | kind |
|---|---|---|---|
| CC(C#N)S/C(N)=C\CO | 125 ± 3 | -20 ± 3 | [3,3] sigmatropic shift |
| CCC1=NC(CO)C(=S)N1 | 179 ± 3 | -134 ± 3 |  |
| CC=C=NC(CO)C(=N)S | 192 ± 3 | 65 ± 3 | [1,3] hydrogen shift |
| CC=C=N[C@H]1CO[C@]1(N)S | 214 ± 3 | 102 ± 3 |  |
| CC=C=N/C(CO)=C(\N)S | 220 ± 3 | 61 ± 3 |  |
| CCC1=NC(C(N)=S)CO1 | 225 ± 3 | -142 ± 3 |  |
| C/C=C1/NC(C(N)=S)CO1 | 236 ± 3 | -76 ± 3 |  |


Start: C#CC(CCCO)SC

| product | barrier (kJ/mol) | reaction energy (kJ/mol) | kind |
|---|---|---|---|
| C=C=CCCCO.C=S | 174 ± 3 | 102 ± 3 |  |
| C=C=CSC.C=CCO | 246 ± 3 | 93 ± 3 |  |
| C#CC(CC=C)SC.O | 299 ± 3 | 49 ± 3 | loss of water |
| CSC1C=COCCC1 | 351 ± 3 | -108 ± 3 |  |
| C#CC(CC)SC.C=O | 389 ± 3 | 75 ± 3 | loss of formaldehyde |


Start: CCC=C=C=CF

| product | barrier (kJ/mol) | reaction energy (kJ/mol) | kind |
|---|---|---|---|
| C#C/C=C/F.C=C | 215 ± 2 | 73 ± 2 | loss of ethylene |
| C/C=C/C#CCF | 252 ± 2 | -45 ± 2 | [1,5] hydrogen shift |
| C#CC#CCC.F | 300 ± 2 | 41 ± 2 | loss of hydrogen fluoride |
| FCC#CC1CC1 | 321 ± 2 | -6 ± 2 |  |


Start: CSCC1=CCC=C1

| product | barrier (kJ/mol) | reaction energy (kJ/mol) | kind |
|---|---|---|---|
| CSCC1=CC=CC1 | 127 ± 2 | 0 ± 2 | [1,5] hydrogen shift |
| C1=C2CSCC2CC1 | 275 ± 2 | -46 ± 2 |  |